Easiest reactions found, calculated (gas phase, electronic energies; reactants and products apart; closed-shell steps only)

reaction, barrier, reaction energy (kJ/mol)
NOC1C=NOCCP1>>C1=NOCCP=C1.NO,250 ± 3,49 ± 3
NOC1C=NOCCP1>>C=CPC(CN=O)ON,262 ± 3,94 ± 3
NOC1C=NOCCP1>>N=CC(ON)PCC=O,262 ± 9,-123 ± 3
NOC1C=NOCCP1>>NO[C@H]1[C@@H]2NOCCP21,319 ± 3,30 ± 3
N#C/C=C(\C=C=O)CCCl>>N=C=CC(=C=C=O)CCCl,255 ± 3,160 ± 3
N#C/C=C(\C=C=O)CCCl>>C=C/C(C=C=O)=C/C#N.Cl,259 ± 3,70 ± 3
N#C/C=C(\C=C=O)CCCl>>N=C=C[C@]1(C=C=O)C[C@@H]1Cl,425 ± 3,175 ± 3
C=C1CCCN1.C=NP(C)CO>>CP(CO)NCCC1=NCCC1,58 ± 4,-126 ± 4
C=C1CCCN1.C=NP(C)CO>>[CH2-][NH+](CC1=NCCC1)P(C)CO,222 ± 4,162 ± 4
Cl.NC(=O)C1CO1>>N[C@](O)(Cl)[C@H]1CO1,65 ± 2,24 ± 2
Cl.NC(=O)C1CO1>>N[C@](O)(Cl)[C@@H]1CO1,66 ± 2,21 ± 2
Cl.NC(=O)C1CO1>>[NH3+][C@]([O-])(Cl)[C@H]1CO1,94 ± 2,91 ± 2
Cl.NC(=O)C1CO1>>NC(=O)C(Cl)CO,144 ± 2,-127 ± 2
Cl.NC(=O)C1CO1>>NC(=O)C(O)CCl,157 ± 2,-135 ± 2
C/C(=N/N)C(C)N1C=N1>>C/C(=N/N)C(C)N=C=N,97 ± 9,-234 ± 3
C/C(=N/N)C(C)N1C=N1>>C[C@H]1N2N[C@H]2[C@@]1(C)N=N,120 ± 3,-23 ± 3
C/C(=N/N)C(C)N1C=N1>>C/C=C(\C)N(N)C1N=N1,153 ± 3,-41 ± 3
C/C(=N/N)C(C)N1C=N1>>[C-]#[N+]NC(C)/C(C)=N\N,178 ± 3,-70 ± 3
CC(F)C(=O)C=O>>CC(F)[C]O.[C-]#[O+],254 ± 2,194 ± 2
CC(F)C(=O)C=O>>C=CC(=O)C=O.F,259 ± 2,45 ± 2
CC(F)C(=O)C=O>>C/C(F)=C(\O)C=O,315 ± 2,-9 ± 2
NOC(O)OC#CF>>NOC=O.O=C=CF,70 ± 2,-134 ± 2
NOC(O)OC#CF>>NOC=O.OC#CF,144 ± 2,14 ± 2
NOC(O)OC#CF>>NO/C(F)=[C-]\[O+]=C\O,158 ± 2,86 ± 2
C=C=C(C=C(C)C)CO>>C=C/C(=C\C(=C)C)CO,128 ± 2,-48 ± 2
C#CCC1CO1.C=P(C)(C)C>>C#CCC1COP(C)(C)(C)C1,162 ± 4,-240 ± 3
C=C(C)C1CO1.C=CC(=C)OC>>COC1=CC[C@](C)([C@@H]2CO2)CC1,120 ± 2,-180 ± 2
C=C/C=C/OC.FCC1CO1>>C/C=C\[C@H](OC)[C@H]1O[C@@H]1CF,222 ± 3,-84 ± 3
C=C/C=C/OC.FCC1CO1>>CO/C=C/[C@H](C)[C@@]1(CF)CO1,252 ± 9,-101 ± 3
C=C(S)SNC.C[C@]1(S)O[C@@H]1Cl>>CNS[C@@H](S)CS[C@@]1(C)O[C@@H]1Cl,216 ± 4,-85 ± 4